Computed reactions, easiest found (electronic energies, gas phase; reactants and products apart)

**CPC(C)=C=N.N#CC1(Br)C=C1**

| product | reaction energy (kcal/mol) | barrier (kcal/mol) |
|---|---|---|
| CP[C@@](C)(C#N)[C@H]1C[C@]1(Br)C#N | -66.8 ± 0.8 | 13.3 ± 0.8 |
| CPC(C)(C#N)/N=C/C1(Br)C=C1 | -27.5 ± 0.8 | 31.8 ± 0.9 |

* * *

**C/N=C1\CC1=O.C=NC(F)Br**

| product | reaction energy (kcal/mol) | barrier (kcal/mol) |
|---|---|---|
| C=N[C@@]1(CN[C@H](F)Br)CC1=O | -34.6 ± 0.8 | 30.8 ± 0.8 |

* * *

**NC(O)=C=C[SiH3]**

| product | reaction energy (kcal/mol) | barrier (kcal/mol) |
|---|---|---|
| NC(=O)/C=C/[SiH3] | -39.7 ± 0.4 | 29.1 ± 0.4 |
| N.O=C=C=C[SiH3] | 15.2 ± 0.4 | 39.8 ± 0.4 |
| N=C(O)/C=C\[SiH3] | -28.0 ± 0.4 | 42.1 ± 0.4 |
| C=C([SiH3])C(N)=O | -39.4 ± 0.4 | 45.2 ± 0.4 |
| C#CC(N)(O)[SiH3] | 9.4 ± 0.4 | 54.8 ± 0.5 |
| C#CC(N)=O.[SiH4] | 8.5 ± 0.4 | 56.9 ± 0.4 |
| N=C=C=C[SiH3].O | 20.8 ± 0.4 | 64.4 ± 0.4 |

* * *

**C=C1CCC=N1.S=C=NC1CN1**

| product | reaction energy (kcal/mol) | barrier (kcal/mol) |
|---|---|---|
| S=C1CC2=N[C@@H](CC2)N1[C@H]1CN1 | 15.7 ± 0.8 | 35.3 ± 0.8 |
| S=C1[C@@H]2CCC(=N2)CN1[C@@H]1CN1 | 18.9 ± 0.8 | 49.7 ± 0.8 |